Calculated reactions, lowest barriers found (gas phase, electronic energies; reactants and products apart; closed-shell steps only; from a machine-learned potential)

# C=C=C(C)CSCC=C
→ C=CC(=C)C.C=CC=S: activation energy 34.9 ± 0.7 kcal/mol, energy change 3.8 ± 0.6 kcal/mol
→ C=C1CCCSCC1=C: activation energy 41.2 ± 0.7 kcal/mol, energy change -29.9 ± 0.6 kcal/mol
→ C#CC(=C)C.C=CCS: activation energy 66.0 ± 0.6 kcal/mol, energy change 22.8 ± 0.6 kcal/mol


# BO.O=S(=O)(Cl)Cc1ccco1
→ O=[SH](Cl)(Cc1ccco1)OBO: activation energy 29.7 ± 0.9 kcal/mol, energy change -4.2 ± 0.8 kcal/mol  (addition)
→ BOS(=O)(O)(Cl)Cc1ccco1: activation energy 43.5 ± 0.8 kcal/mol, energy change 35.4 ± 0.8 kcal/mol  (addition)
→ BO[C@@H]1C=C[C@@H](CS(=O)(=O)Cl)O1: activation energy 57.8 ± 0.8 kcal/mol, energy change 1.2 ± 0.8 kcal/mol  (addition)


# NN.O=S(=O)(Cl)COC(F)(F)F
→ Cl.NNS(=O)(=O)COC(F)(F)F: activation energy 24.7 ± 0.8 kcal/mol, energy change -11.8 ± 0.8 kcal/mol
→ NNCOC(F)(F)F.O=S(O)Cl: activation energy 50.6 ± 0.8 kcal/mol, energy change -12.6 ± 0.8 kcal/mol
→ F.NNC(F)(F)OCS(=O)(=O)Cl: activation energy 69.5 ± 0.9 kcal/mol, energy change -7.7 ± 0.8 kcal/mol
→ NN.O=[SH](=O)C(Cl)OC(F)(F)F: activation energy 77.8 ± 0.9 kcal/mol, energy change 15.6 ± 0.9 kcal/mol


# CN(C[SiH3])C(=O)CS(C)=O
→ CN(C[SiH3])/C([O-])=C/[S+](C)O: activation energy 45.5 ± 0.7 kcal/mol, energy change 15.1 ± 0.7 kcal/mol  ([1,3] hydrogen shift)
→ CN1C[SiH2]OC1CS(C)=O: activation energy 47.4 ± 0.7 kcal/mol, energy change -17.5 ± 0.7 kcal/mol
→ CN(C[SiH3])/C([O-])=C\[S+](C)O: activation energy 50.1 ± 0.7 kcal/mol, energy change 27.5 ± 0.7 kcal/mol  ([1,3] hydrogen shift)
→ [CH2-][S+](O)CC(=O)N(C)C[SiH3]: activation energy 50.8 ± 0.7 kcal/mol, energy change 29.1 ± 0.7 kcal/mol  ([1,3] hydrogen shift)
→ CN(C[SiH3])/C(O)=C/S(C)=O: activation energy 53.6 ± 0.7 kcal/mol, energy change 12.6 ± 0.7 kcal/mol  ([1,3] hydrogen shift)
→ CN(C[SiH3])/C(O)=C\S(C)=O: activation energy 57.6 ± 0.7 kcal/mol, energy change 25.3 ± 0.7 kcal/mol  ([1,3] hydrogen shift)
→ CSCC(=O)N(C)C[SiH2]O: activation energy 60.5 ± 0.7 kcal/mol, energy change -56.6 ± 0.7 kcal/mol


# CCC1S/C1=C\ONC
→ C=N.CC[C@@H]1S[C@H]1C=O: activation energy 25.7 ± 0.7 kcal/mol, energy change -36.9 ± 0.7 kcal/mol
→ C=N.CC[C@@H]1S[C@@H]1C=O: activation energy 27.2 ± 0.6 kcal/mol, energy change -35.2 ± 0.7 kcal/mol
→ C/C=C/C(S)=C/ONC: activation energy 53.0 ± 0.6 kcal/mol, energy change -9.5 ± 0.6 kcal/mol
→ CCC1[S+]=C1CO[N-]C: activation energy 66.0 ± 2.1 kcal/mol, energy change 42.2 ± 2.1 kcal/mol  ([1,3] hydrogen shift)


# O=S(=O)(Cl)CCO.P
→ Cl.O=S(=O)(P)CCO: activation energy 68.4 ± 2.1 kcal/mol, energy change -2.9 ± 0.6 kcal/mol


# O=S(=O)(Cl)CC1CC1.S
→ O=S(O)(S)(Cl)CC1CC1: activation energy 44.0 ± 0.6 kcal/mol, energy change 38.6 ± 0.6 kcal/mol  (addition)


# NO.O=S(=O)(Cl)CCF
→ Cl.O=S(=O)(CCF)NO: activation energy 23.8 ± 0.6 kcal/mol, energy change -7.4 ± 0.6 kcal/mol
→ NOS(=O)(O)(Cl)CCF: activation energy 44.4 ± 0.7 kcal/mol, energy change 31.0 ± 0.6 kcal/mol  (addition)
→ O=S(O)(Cl)(CCF)NO: activation energy 45.1 ± 0.7 kcal/mol, energy change 36.5 ± 0.6 kcal/mol  (addition)


# N#CCCS(=O)(=O)Cl.O=P(O)(O)O
→ O=S(=O)(Cl)CC=C=NP(O)(O)(O)O: activation energy 38.4 ± 0.9 kcal/mol, energy change 31.2 ± 0.9 kcal/mol  (addition)


# CN(CF)C(=O)Cc1ccc(N)cc1
→ CN(CF)C(=O)CC1=CCC(=N)C=C1: activation energy 81.2 ± 1.0 kcal/mol, energy change 26.0 ± 1.0 kcal/mol  ([1,3] hydrogen shift)


# Br.O=S(=O)(Cl)Cc1ccco1
→ O=S(O)(Cl)(Br)Cc1ccco1: activation energy 31.1 ± 0.9 kcal/mol, energy change 30.6 ± 0.8 kcal/mol  (addition)
→ O=S(=O)(Cl)CC1=CCC(Br)O1: activation energy 36.9 ± 0.8 kcal/mol, energy change -3.3 ± 0.8 kcal/mol  (addition)
→ O=S(=O)(Cl)CC1(Br)CC=CO1: activation energy 39.5 ± 0.8 kcal/mol, energy change 0.8 ± 0.8 kcal/mol  (addition)
→ Cl.O=S(=O)(Br)Cc1ccco1: activation energy 44.5 ± 0.8 kcal/mol, energy change -2.4 ± 0.8 kcal/mol


# C=CCN(C)C(=O)CC#N
→ CC1CN(C)C(=O)C=C=N1: activation energy 55.9 ± 0.7 kcal/mol, energy change 20.7 ± 0.7 kcal/mol
→ C=CCO/C(CC#N)=N\C: activation energy 57.0 ± 0.7 kcal/mol, energy change 21.8 ± 0.7 kcal/mol  ([3,3] sigmatropic shift)
→ C=CC.C=NC(=O)CC#N: activation energy 59.0 ± 0.7 kcal/mol, energy change 26.7 ± 0.7 kcal/mol  (loss of propene)
→ CC1CN(C)/C(=C/C#N)O1: activation energy 68.2 ± 2.1 kcal/mol, energy change 0.3 ± 0.7 kcal/mol
→ CN1C=CCC(=N)CC1=O: activation energy 81.6 ± 0.7 kcal/mol, energy change -7.4 ± 0.7 kcal/mol
→ C/N=C(\O)CC#N.C=C=C: activation energy 82.5 ± 0.7 kcal/mol, energy change 44.3 ± 0.7 kcal/mol
→ C=CC1C(=N)CC(=O)N1C: activation energy 86.1 ± 0.8 kcal/mol, energy change -6.5 ± 0.7 kcal/mol
→ CC1CN(C(=O)CC#N)C1: activation energy 99.3 ± 0.7 kcal/mol, energy change -0.4 ± 0.7 kcal/mol